Lowest calculated barriers found (gas phase, electronic energies; relative to separate molecules; products apart, ions in contact; closed-shell steps only; from a machine-learned potential)

product, barrier, reaction energy (kcal/mol)

# C#CC(C)([SiH3])C(C)(C)N
C=C=C(C)[SiH3].CC(C)=N	42.8 ± 0.6	10.9 ± 0.6
C=C=C(C)C(C)(C)[NH2+][SiH2-]	47.6 ± 0.6	17.6 ± 0.6
C=C(C)N.C=C=C(C)[SiH3]	54.5 ± 0.6	14.8 ± 0.6
C#C[C-](C)C(C)([NH3+])C[SiH3]	70.5 ± 0.7	54.3 ± 0.7
C=C1NC(C)(C)C1(C)[SiH3]	71.6 ± 0.6	-11.7 ± 0.6
CC1=C([SiH3])CCC1(C)N	78.7 ± 0.7	-34.2 ± 0.6
CC1=C([SiH3])CNC1(C)C	81.5 ± 2.1	-29.4 ± 0.6
C.C#CC(C)([SiH3])C(C)=N	86.8 ± 2.1	13.1 ± 0.6

# CO[C@H](CCS)[C@H](C)N
C=C[C@@H](OC)[C@H](C)N.S	72.2 ± 0.6	20.6 ± 0.6
C/C=C(/CCS)OC.N	73.8 ± 0.7	13.8 ± 0.6
C=CC(CCS)OC.N	73.8 ± 0.6	17.5 ± 0.6

# CC(C)=C1[C@H](C)[Si@H]1C
C=[SiH]C(CC)=C(C)C	66.6 ± 2.1	6.4 ± 0.6
C=[SiH]/C(=C\C)C(C)C	70.3 ± 0.6	8.2 ± 0.6

# BrC1CCN=N1.CC1(O)OC1=S
C1=N[NH+]=CC1.CC1(O)SC1=O.[Br-]	33.9 ± 0.8	-22.3 ± 0.8
C[C@]1(O)O[C@H]1SN1CCC(Br)=N1	38.8 ± 0.8	-10.1 ± 0.8

# CN[C@]1([SiH3])O[C@@]1(N)N[SiH3]
CNC([SiH3])(O[SiH3])C(=N)N	8.3 ± 0.6	-29.3 ± 0.6
CN[C][SiH3].NC(=O)N[SiH3]	18.1 ± 0.6	13.2 ± 0.6
CNC(O)([SiH3])C(=N)N[SiH3]	39.0 ± 0.6	-19.1 ± 0.6

# C=CC(C#CCC)C(=O)O
C=CC=C=CCC.O=C=O	41.3 ± 0.5	-11.0 ± 0.4
CCC#CC1(C(=O)O)CC1	58.4 ± 0.5	-0.6 ± 0.4
C=CCC#CCC.O=C=O	75.2 ± 0.4	-8.6 ± 0.4

# CCC(C)(C)C(C)(C)OCN
C=C(C)C(C)(C)CC.NCO	64.8 ± 0.8	13.2 ± 0.8

# C/N=N\C#CCl
C=NN=C=CCl	42.5 ± 0.4	-20.9 ± 0.4
C=N/N=C/[C]Cl	45.3 ± 0.5	23.8 ± 2.0
ClC1=C=NNC1	86.1 ± 0.5	6.6 ± 0.4

# CSC1=COCS1
CSC(=S)C1CO1	58.6 ± 0.5	9.6 ± 0.5
CSC1[C]OCS1	64.9 ± 0.5	39.4 ± 0.5
C=O.CSC=C=S	68.9 ± 0.5	31.8 ± 0.5

# CC(F)=C=C1CCC(O)O1
C/C(F)=C\C(=O)CCC=O	41.7 ± 0.7	-22.8 ± 0.7
C/C(F)=C/C(=O)CCC=O	41.7 ± 0.7	-22.1 ± 0.7
CC(F)=C=C(O)CCC=O	48.0 ± 0.7	5.6 ± 0.7
CC(F)=C=C1CC=CO1.O	72.1 ± 0.7	20.4 ± 0.7
CC(F)=C=C(O)C/C=C/O	72.6 ± 0.7	15.0 ± 0.7
CC(F)=C=C(O)C/C=C\O	77.2 ± 0.7	13.9 ± 0.7
CCC(=C=C(C)F)OC=O	88.6 ± 0.7	0.9 ± 0.7

# CSC1=C(C=N)C1
CN/C=C1/CC1=S	53.6 ± 0.7	-2.6 ± 0.5
CSC1=C=CNC1	58.2 ± 0.5	7.7 ± 0.5
CSC1=CC/1=C\N	69.6 ± 0.5	12.6 ± 0.5

# C=C(F)N(O)S.OCC(F)CBr
C[C@](F)(OC[C@@H](F)CBr)N(O)S	46.6 ± 0.8	-26.1 ± 0.8
ON(S)[C@H](F)COC[C@H](F)CBr	68.6 ± 0.8	-14.7 ± 0.8